Loss of formaldehyde, calculated (electronic energies, gas phase; products apart; closed-shell steps only; machine-learned potential, ±0.6 kcal/mol)

(reaction energy, barrier; kcal/mol)
- NC1=NN1CO → C=O.NC1=NN1: 20.2, 25.2
- C[Si](C)(C)COO → C=O.C[Si](C)(C)O: -76.5, 28.5
- C=C(O)N(CC)OC → C=O.CC/N=C(\C)O: -34.0, 35.5
- C=C(O)C(NCO)OCC → C=C(O)C(N)OCC.C=O: 16.6, 43.1
- COC1(C)C(C)=C1CN → C=O.CC1=C(C)C1CN: 14.4, 44.8
- C=CC(OC)C(=C)S → C=C/C=C(/C)S.C=O: 4.8, 51.3
- CCC(/C=C(/C)Cl)CO → C=O.CC/C=C\C(C)Cl: 21.6, 52.7
- CCC(=C=C(C)N(C)N)C=O → C=C(C#CCC)N(C)N.C=O: 34.1, 79.5
- C[C@](O)([SiH3])[C@@](C)(N)CO → C=O.C[C@@H](N)[C@@](C)(O)[SiH3]: 20.9, 98.3
- C=C[C@H]1CC[C@@H](CO)O[C@H]1C → C=C[C@H]1CCCO[C@H]1C.C=O: 23.9, 105.8